Easiest reactions found, calculated (gas phase, electronic energies; products apart; closed-shell steps only; machine-learned potential)

reaction, barrier, reaction energy (kcal/mol)
COCC(C)=O>>C=C(C)O.C=O,61.8 ± 0.2,17.5 ± 0.2
COCC(C)=O>>CO/C=C(\C)O,69.0 ± 0.2,11.4 ± 0.2
COCC(C)=O>>C=C(O)COC,69.2 ± 0.3,9.6 ± 0.2
COCC(C)=O>>CO[C@H]1O[C@H]1C,72.4 ± 0.3,18.7 ± 0.2
COCC(C)=O>>COC(C)C=O,76.5 ± 0.2,4.2 ± 0.2
COCC(C)=O>>CO/C=C(/C)O,77.6 ± 0.3,6.8 ± 0.2
COCC(C)=O>>C.CC(=O)C=O,87.3 ± 2.0,1.7 ± 0.2
COCC(C)=O>>COCCC=O,87.3 ± 2.0,5.0 ± 0.2
COCC(C)=O>>C.COC=C=O,87.4 ± 0.3,36.2 ± 0.2
COCC(C)=O>>COC1(C)CO1,90.4 ± 0.2,18.2 ± 0.2
COCC(C)=O>>C=C=O.COC,92.0 ± 0.2,28.4 ± 0.2
COCC(C)=O>>C.O=C1COC1,101.0 ± 0.3,23.0 ± 0.2
COCC(C)=O>>CCC(=O)OC,106.7 ± 0.2,-22.6 ± 0.2